Isomers by computed energy, kcal/mol (gas phase, no zero-point energy; best shapes found; ±0.7 kcal/mol)

| isomer | energy |
|---|---|
| C[C@H]1C[C@@H](C)C(=O)C(N)=N1 | 0.0 |
| C[C@H]1C[C@@H](C)C(=O)C(=N)N1 | 3.3 |
| C=CCC(C)C(=O)C(=N)N | 18.9 |
| C/C=N/C(=N)C(=O)C(C)C | 22.5 |
| C[C@H]1C[C@@H](C)[C@]2(O)N=C2N1 | 53.2 |